Lowest calculated barriers found (gas phase, no zero-point energy; products apart; closed-shell steps only; from a machine-learned potential)

product, barrier, reaction energy (eV)

**CC/C=C(/Br)C#COCC**
C=C.CC/C=C(/Br)C=C=O	1.47 ± 0.03	-0.47 ± 0.03  (loss of ethylene)
C/C=C/C(Br)=C=COCC	1.73 ± 0.03	-0.44 ± 0.03  ([1,5] hydrogen shift)
CCOC1=C=C(Br)CCC1	4.01 ± 0.04	-0.39 ± 0.03

**FC1=NCCC1=S**
C=NC1(F)SC1=C	2.60 ± 0.09	+1.53 ± 0.02  ([3,3] sigmatropic shift)
FC1=NCC=C1S	2.76 ± 0.02	-0.06 ± 0.02  ([1,3] hydrogen shift)
FC1=C([S-])CC=[NH+]1	3.04 ± 0.02	+1.22 ± 0.02  ([1,2] hydrogen shift)
FC1=C(S)CC=N1	3.19 ± 0.02	+0.23 ± 0.02  ([1,5] hydrogen shift)
C=C/N=C(/F)C=S	3.65 ± 0.03	+1.01 ± 0.02
C/C=N\C(F)=C=S	4.36 ± 0.09	+1.54 ± 0.02

**CC(=O)N(O)CCCO**
CC(=O)[NH+]([O-])CCCO	2.43 ± 0.03	+1.28 ± 0.03  ([1,2] hydrogen shift)
C/C(O)=N\O.C=CCO	2.47 ± 0.03	+1.21 ± 0.03
CC(=O)/N=C/CCO.O	2.90 ± 0.03	-0.89 ± 0.03  (loss of water)
CC(=O)/N=C\CCO.O	3.04 ± 0.03	-0.84 ± 0.03  (loss of water)
C=CCN(O)C(C)=O.O	3.19 ± 0.03	+0.61 ± 0.03  (loss of water)
C=O.CCN(O)C(C)=O	4.24 ± 0.03	+0.78 ± 0.03  (loss of formaldehyde)